Calculated reactions, lowest barriers found (gas phase, no zero-point energy; reactants and products apart; machine-learned potential)

reaction, barrier, reaction energy (kcal/mol)
C[BH2-]/[N+](C)=C\C1CC1 -> CBN(C)/C=C\CC | 46.2 ± 0.6 | -33.5 ± 0.6
C[BH2-]/[N+](C)=C\C1CC1 -> BN(C)C(C)C1CC1 | 46.4 ± 0.6 | -19.1 ± 0.6
C[BH2-]/[N+](C)=C\C1CC1 -> C[BH2-][N+](C)=C=CCC | 64.8 ± 0.6 | +8.8 ± 0.6
C[BH2-]/[N+](C)=C\C1CC1 -> C[N+]1(C)[BH2-]C1C1CC1 | 87.8 ± 2.1 | +8.9 ± 0.6
BO.N=C=NCC1CC1 -> BO/C(N)=N\CC1CC1 | 33.4 ± 0.6 | -15.9 ± 0.6
BO.N=C=NCC1CC1 -> BOC1CCC1.N=C=N | 56.3 ± 0.7 | +0.5 ± 0.6
BO.N=C=NCC1CC1 -> N=C=NCCCCBO | 66.3 ± 2.1 | -38.0 ± 0.6
CCN1CCN=NC1 -> C=C.C=NCC.N#N | 40.7 ± 0.6 | -22.5 ± 0.6
CCN1CCN=NC1 -> C=N/N=C\CNCC | 60.8 ± 0.6 | +4.7 ± 0.6
BC.CP(C)C1=CC(=O)NC1=O -> CB[C@H]1C(=O)NC(=O)[C@@H]1P(C)C | -0.1 ± 0.8 | -35.9 ± 0.8
BC.CP(C)C1=CC(=O)NC1=O -> CBOC1=CC(P(C)C)C(=O)N1 | 54.8 ± 1.0 | -40.9 ± 0.8
BC.CP(C)C1=CC(=O)NC1=O -> C[BH2-]C1=C(P(C)C)C(=O)[NH+]=C1O | 73.5 ± 0.8 | +11.8 ± 0.8